Isomers by computed energy, kJ/mol (gas phase, no zero-point energy; best shapes found)

CC[C@H]1C[C@@H](C)C(N)=N1 < CC[C@H]1C[C@@H](C)C(=N)N1 < C/C=C/N=C(/N)C(C)C < CCCC(CC)N=C=N < C=CCC(CC)/N=C/N < CCC1=[NH+][C-](N)C(C)C1
0, 5 ± 3, 79 ± 3, 81 ± 3, 102 ± 3, 200 ± 3

COC(=C=C=C=S)/C=C/C=O < COC(=C=C=C=S)/C=C\C=O < CO/C(C#CC=S)=C1/C=CO1 < COC(=C=C=C=S)C1C=CO1
0, 14 ± 3, 125 ± 3, 136 ± 3

CC1(O)C=CC(=O)O1 < CC1=CC(O)C(=O)O1 < CC(=O)/C=C(/O)C=O < CC(=O)CC(O)=C=O
0, 41 ± 1, 72 ± 1, 145 ± 1

NSC1(F)CCCCC1=O < C=CCCC(=O)C(F)SN < NS/C(F)=C1/CCCCO1 < N=[S+][C-](F)C1CCCCO1 < NSC(F)=C=CCCCO
0, 109 ± 3, 114 ± 3, 207 ± 3, 228 ± 3

CNC(C)(CN)ONC=O < CN1O[C@H](N)O[C@@]1(C)CN < C=NC(C)(CN)ONCO < CN1OCNOC1(C)CN < C=C(CN)ONCONC
0, 6 ± 3, 68 ± 3, 175 ± 3, 266 ± 3

CCC(C)(O)C(=O)O < CC(C)(CO)C(=O)O < CC1(C)COC1(O)O
0, 1 ± 1, 98 ± 1